Lowest calculated barriers found (gas phase, electronic energies; relative to separate molecules; machine-learned potential, ±0.8 kcal/mol)

reaction, barrier, reaction energy (kcal/mol)
C=CCC(N)N.CPOC#CO >> CPOC(=C=O)C(C)CC(N)N  17.7  -58.9